Calculated barriers (gas phase, no zero-point energy; relative to separate molecules; closed-shell steps only; from a machine-learned potential)

C=CP(C)C.FC1CNC1=S

| product | barrier (kcal/mol) |
|---|---|
| CP(C)CCSC1=NCC1F | 27.2 ± 0.8 |
| C[C@@H](SC1=NC[C@H]1F)P(C)C | 28.9 ± 0.8 |
| CP(C)CCN1CC(F)C1=S | 59.4 ± 0.8 |

* * *

C=CCOC(C)C(C)C

| product | barrier (kcal/mol) |
|---|---|
| C=CC.CC(=O)C(C)C | 45.5 ± 0.4 |
| C=CC(C)C.C=CCO | 68.9 ± 0.4 |
| CC(C)[C@@]1(C)OC[C@@H]1C | 91.7 ± 0.4 |
| C[C@@H]1CCCCO[C@@H]1C | 99.7 ± 0.4 |
| CC1OCCCC1(C)C | 107.5 ± 0.5 |

* * *

CC1(OC/N=C(/N)O)CCC1

| product | barrier (kcal/mol) |
|---|---|
| C=NC(N)=O.CC1(O)CCC1 | 20.2 ± 0.8 |
| CC1(OCN=C=O)CCC1.N | 45.6 ± 0.8 |
| CC1(OCNC(=N)O)CCC1 | 50.8 ± 0.8 |
| CC1(OCN=C=N)CCC1.O | 67.7 ± 0.8 |

* * *

COC#CNN.Cc1[nH+][c-]co1

| product | barrier (kcal/mol) |
|---|---|
| COC#CNN.Cc1ncco1 | 15.6 ± 0.9 |

* * *

C[BH-](C)CC=[N+](C)C

| product | barrier (kcal/mol) |
|---|---|
| CB(C)CCN(C)C | 4.6 ± 0.6 |
| C.C/N=C/CB(C)C | 69.3 ± 0.6 |
| C.CCBC/C=N\C | 88.5 ± 0.6 |

* * *

C=C(SC=O)SC(C)F

| product | barrier (kcal/mol) |
|---|---|
| CC(F)SC(=S)CC=O | 36.5 ± 0.7 |
| C=CF.CC(=S)SC=O | 48.5 ± 0.7 |
| C#CSC(C)F.OC=S | 61.6 ± 0.6 |

* * *

CNCC(C)CCN

| product | barrier (kcal/mol) |
|---|---|
| C=N.CNCC(C)C | 87.2 ± 2.1 |

* * *

C=C(C)CC(C)O

| product | barrier (kcal/mol) |
|---|---|
| C=C(C)C.C=CO | 63.2 ± 0.3 |
| CC1CC(C)(C)O1 | 65.5 ± 0.3 |
| C=CCC(=C)C.O | 70.6 ± 0.3 |
| C=C(C)/C=C\C.O | 71.5 ± 0.3 |
| C[C@@H]1CO[C@@H](C)C1 | 78.9 ± 0.3 |
| C=C(C)C.CC=O | 93.9 ± 0.3 |

* * *

C/C=C\S.FCC1(S)CC1

| product | barrier (kcal/mol) |
|---|---|
| CCC(S)SC1(CF)CC1 | 43.6 ± 0.8 |
| CC(CS)SC1(CF)CC1 | 49.7 ± 0.7 |

* * *

CC1CC(O)=CC(=N)O1

| product | barrier (kcal/mol) |
|---|---|
| C=CC/C(O)=C\C(N)=O | 60.6 ± 0.6 |
| CC1CC(=O)CC(=N)O1 | 64.1 ± 0.6 |
| CC1CC(=O)C=C(N)O1 | 72.9 ± 0.6 |
| C/C=C\C(O)=C/C(N)=O | 84.5 ± 0.7 |
| CC1C=C(O)C=C(N)O1 | 88.6 ± 0.6 |
| CC(=O)CC(O)C=C=N | 92.7 ± 0.7 |
| CC(C)OC(=N)C=C=O | 92.7 ± 0.6 |

* * *

CSC(C)(F)C(=O)F

| product | barrier (kcal/mol) |
|---|---|
| C=C(SC)C(=O)F.F | 58.2 ± 0.6 |
| C/C(F)=C(\O)F.C=S | 58.3 ± 0.6 |
| C/C(F)=C(/O)F.C=S | 58.8 ± 0.6 |
| C=C(F)C(=O)F.CS | 65.4 ± 2.1 |
| CSC(C)(F)F.[C-]#[O+] | 90.2 ± 0.6 |

* * *

CC1CN/C1=N/[SiH3]

| product | barrier (kcal/mol) |
|---|---|
| CC1CN=C1N[SiH3] | 57.6 ± 0.5 |